Calculated reaction path (gas phase, electronic energies; ±0.6 kcal/mol)

C=C1N[C@@H](F)O[C@@H]1F → C=C1N=COC1F.F (loss of hydrogen fluoride)

13
reactant, positions in Å
C 0.344 -1.650 -1.030
C 0.072 -0.495 -0.429
N -1.113 -0.059 0.163
C -0.790 0.957 1.102
F -0.661 0.429 2.375
O 0.432 1.471 0.709
C 1.005 0.672 -0.284
F 1.058 1.401 -1.445
H -0.391 -2.436 -1.113
H 1.313 -1.803 -1.477
H -1.777 -0.748 0.474
H -1.532 1.745 1.182
H 2.027 0.420 -0.019

13
transition state, 41.3 kcal/mol above the reactant
C 0.388 0.918 1.673
C 0.302 0.309 0.498
N -0.029 -1.037 0.250
C -0.279 -1.143 -1.044
F -2.181 -1.664 -0.247
O 0.019 -0.083 -1.754
C 0.511 0.925 -0.857
F 1.824 1.104 -1.141
H 0.231 0.379 2.594
H 0.621 1.971 1.719
H -0.907 -1.491 0.657
H -0.556 -2.044 -1.556
H -0.017 1.851 -1.056

13
product, -1.0 kcal/mol relative to the reactant
C 0.084 0.963 1.433
C 0.102 0.415 0.223
N -0.393 -0.873 -0.096
C -0.300 -0.967 -1.364
F -1.295 -2.330 1.939
O 0.204 0.089 -2.041
C 0.641 1.007 -1.053
F 2.007 1.015 -1.059
H -0.307 0.411 2.275
H 0.470 1.958 1.589
H -0.987 -1.884 1.169
H -0.598 -1.812 -1.962
H 0.302 2.003 -1.316

Changing bonds at start, saddle and product (Å; atoms numbered as listed): N3–H11 1.01, 1.07, 1.72; C4–F5 1.38, 2.13, 3.71; F5–H11 2.50, 1.57, 0.94


C=CC=C=C(C)C(=C)P → C=C(P)/C(C)=C1\C=CC1 (ring closure (ring of 4))

20
reactant, positions in Å
C -1.320 1.771 2.084
C -0.911 0.664 2.711
C -0.100 -0.403 2.107
C 0.369 -0.380 0.879
C 0.807 -0.303 -0.356
C 2.133 0.337 -0.684
C -0.017 -0.848 -1.466
C -0.672 -2.010 -1.350
P 0.015 0.094 -3.038
H -1.067 1.954 1.047
H -1.915 2.512 2.596
H -1.186 0.513 3.748
H 0.121 -1.267 2.725
H 1.997 1.215 -1.318
H 2.644 0.646 0.224
H 2.767 -0.362 -1.230
H -0.588 -2.599 -0.446
H -1.297 -2.391 -2.145
H -0.582 1.279 -2.547
H -1.190 -0.427 -3.554

20
transition state, 35.8 kcal/mol above the reactant
C -0.017 1.289 2.402
C -0.657 0.096 2.802
C -0.144 -0.903 1.978
C 0.350 -0.171 0.916
C 0.503 0.065 -0.383
C 1.333 1.233 -0.851
C -0.183 -0.775 -1.401
C -0.879 -1.883 -1.103
P 0.075 -0.306 -3.159
H 1.060 1.329 2.446
H -0.518 2.253 2.424
H -1.489 0.019 3.490
H -0.066 -1.968 2.141
H 0.728 1.951 -1.409
H 1.770 1.750 -0.001
H 2.141 0.905 -1.506
H -0.970 -2.234 -0.084
H -1.377 -2.457 -1.871
H -0.680 0.889 -3.163
H -0.975 -1.090 -3.681

20
product, -5.6 kcal/mol relative to the reactant
C 0.065 1.120 2.127
C -0.970 0.188 2.741
C -1.092 -0.568 1.628
C -0.105 0.226 0.890
C 0.436 0.235 -0.336
C 1.406 1.305 -0.750
C 0.063 -0.799 -1.325
C 0.044 -2.102 -1.015
P -0.241 -0.220 -3.038
H 1.056 1.097 2.582
H -0.253 2.154 1.996
H -1.430 0.156 3.716
H -1.690 -1.430 1.370
H 1.017 1.897 -1.580
H 1.612 1.979 0.078
H 2.347 0.868 -1.087
H 0.353 -2.439 -0.033
H -0.260 -2.853 -1.732
H -1.403 0.540 -2.770
H -0.949 -1.361 -3.472

Bond lengths, start to saddle to product (Å; atoms in order): C1–C4 2.99, 2.12, 1.54